Easiest reactions found, calculated (electronic energies, gas phase; reactants and products apart; closed-shell steps only; ±3 kJ/mol)

**COCOCNC(C)=O.[SiH4]**
- C.CC(=O)NCOCO[SiH3]: Ea = 346 kJ/mol, energy change -183 kJ/mol